Lowest calculated barriers found (electronic energies, gas phase; products apart; closed-shell steps only)

product, reaction energy, barrier (kcal/mol)

N=CSO
C#N.OS	+16 ± 1	57 ± 1  (loss of hydrogen cyanide)
C1=NS1.O	+31 ± 1	64 ± 2  (loss of water)
N=C=S.O	-15 ± 1	68 ± 1  (loss of water)
NC1OS1	+14 ± 1	77 ± 1

* * *

NC1=C(S)C(N)(O)N1
N=C(N)/C(S)=C(/N)O	-37 ± 1	12 ± 1  (ring opening)
N=C(N)/C(S)=C(\N)O	-31 ± 1	13 ± 1  (ring opening)
N.NC1=C(S)C(=O)N1	+15 ± 1	39 ± 1  (loss of ammonia)
N=C1NC(N)=C1S.O	+12 ± 1	59 ± 1  (loss of water)

* * *

CC=C1COC1
C=CC1=COC1.[H][H]	+34 ± 1	68 ± 1  (loss of hydrogen)
CC#CCOC	+9 ± 1	80 ± 2

* * *

CC(S)(Cl)[Si](C)(C)N
C[C-]([SH+]Cl)[Si](C)(C)N	+27 ± 1	32 ± 1  ([1,2] shift of a group)
CC(=S)[Si](C)(C)N.Cl	+17 ± 1	34 ± 1  (loss of hydrogen chloride)
C=C(S)[Si](C)(C)N.Cl	+17 ± 1	35 ± 1  (loss of hydrogen chloride)
C.CC(=S)[Si](C)(N)Cl	-12 ± 1	53 ± 1  (loss of methane)
CC(N)(Cl)[Si](C)(C)S	0 ± 1	60 ± 1
C=C(Cl)[Si](C)(C)N.S	+21 ± 1	66 ± 2  (loss of hydrogen sulfide)
C.C[Si](C)(N)C(=S)Cl	+16 ± 1	83 ± 2  (loss of methane)
C[Si](C)(N)C(Cl)CS	+2 ± 1	89 ± 1
C=[Si](C)N.CC(S)Cl	+55 ± 1	89 ± 1

* * *

CCC1PNN1F
CCC(N=N)PF	-52 ± 1	11 ± 1
CCC1[N-][NH+]=P1.F	-22 ± 1	16 ± 1  (loss of hydrogen fluoride)
CCC(F)[N-][NH+]=P	-31 ± 1	36 ± 1

* * *

C=C(N)OC(Cl)=C(C)C
C=C=N.CC(C)C(=O)Cl	+5 ± 1	44 ± 1

* * *

C=C[C@H](N)C(=C)[C@](C)(O)OC
C=CC(N)C(=C)C(C)=O.CO	+9 ± 1	44 ± 1  (loss of methanol)
C=CC(N)/C(C)=C(/C)O.C=O	+10 ± 1	51 ± 1  (loss of formaldehyde)
C=C1[C@@H](N)[C@H](C)O[C@]1(C)OC	-12 ± 1	58 ± 1
C=CC(N)C(=C)C(=C)OC.O	+18 ± 1	76 ± 1  (loss of water)
C=CC(C)(O)OC.C=CC=N	+17 ± 1	107 ± 1

* * *

CC(=O)C1=C(C)C1P
CC(O)=C=C(C)C=P	-8 ± 1	31 ± 1
C=C(O)C1=C(C)C1P	+9 ± 1	69 ± 1  ([1,3] hydrogen shift)
C=C1C=C1C(C)=O.P	+34 ± 1	72 ± 1